Lowest calculated barriers found (gas phase, no zero-point energy; products apart)

From C=C/C(=N\C)C(C)N

| product | barrier (kcal/mol) | reaction energy (kcal/mol) | kind |
|---|---|---|---|
| C=N/C(=C\C)C(C)N | 37 ± 1 | 1 ± 1 | [1,5] hydrogen shift |
| CC=C=NC.CC=N | 63 ± 1 | 26 ± 1 |  |
| C=CC(C=C)=NC.N | 66 ± 1 | 16 ± 1 | loss of ammonia |

* * *

From CCC1/C(=C/N)N1C

| product | barrier (kcal/mol) | reaction energy (kcal/mol) | kind |
|---|---|---|---|
| CC/C=C(\C=[NH2+])[N-]C | 33 ± 1 | 7 ± 2 | ring opening |
| CC/C=C(\C=N)NC | 36 ± 2 | -28 ± 1 |  |
| C/C=C/C(CN)=N/C | 76 ± 1 | -22 ± 1 |  |

* * *

From CC(=O)C(=C=O)CN

| product | barrier (kcal/mol) | reaction energy (kcal/mol) | kind |
|---|---|---|---|
| C=N.CC(O)=C=C=O | 44 ± 1 | 43 ± 1 |  |
| C=N.CC(=O)C=C=O | 66 ± 1 | 25 ± 1 |  |
| C=C(O)C(=C=O)CN | 67 ± 1 | 15 ± 1 | [1,3] hydrogen shift |
| CC(=O)C1CNC1=O | 67 ± 1 | -9 ± 1 |  |
| NC/C(C=O)=C1/CO1 | 69 ± 1 | 38 ± 1 |  |

* * *

From C/C=C/C(O)=C=S

| product | barrier (kcal/mol) | reaction energy (kcal/mol) | kind |
|---|---|---|---|
| C/C=C/C([O-])=C=[SH+] | 42 ± 2 | 26 ± 1 | [1,4] hydrogen shift |
| C/C=C/C(=O)C=S | 48 ± 2 | -16 ± 1 | [1,3] hydrogen shift |
| CC/C=C(\[O-])C#[S+] | 49 ± 1 | 21 ± 1 | [1,4] hydrogen shift |
| C=CC1C(O)=C1S | 50 ± 1 | 28 ± 1 |  |
| CC1CC(=O)C1=S | 80 ± 2 | -14 ± 1 |  |